Loss of methylamine, calculated barrier and reaction energy (gas phase, no zero-point energy; products apart; closed-shell steps only; from a machine-learned potential, ±3 kJ/mol)

(barrier, reaction energy; kJ/mol)
C=C1C[C@]2(NC)COC[C@]12Cl | C=C1C=C2COCC12Cl.CN | 272 | +155
CC(CNO)C(=O)CN | CC1CNOC1=O.CN | 307 | +2
CC#CC(=S)C(O)NC | CC#CC(=S)C=O.CN | 168 | +70
CN(CN)C(C)(O)F | C=NC(C)(O)F.CN | 366 | +90
C=C1SCC=CC1(Cl)NC | C=C1SC=CC=C1Cl.CN | 180 | +44
C=C(C)N(C#CC)NC | C=C=C=NC(=C)C.CN | 277 | +5